Easiest reactions found, calculated (gas phase, no zero-point energy; reactants and products apart; closed-shell steps only; machine-learned potential)

Start: CC(N)(O)/C(=C/S)CO
1. C=C(C=S)C(C)(N)O.O; activation energy 31 ± 1 kcal/mol; energy change 7 ± 1 kcal/mol
2. CC(=O)/C(=C/S)CO.N; activation energy 36 ± 1 kcal/mol; energy change 2 ± 1 kcal/mol
3. CC(=N)/C(=C/S)CO.O; activation energy 40 ± 1 kcal/mol; energy change 10 ± 1 kcal/mol
4. CC(N)=O.OC/C=C\S; activation energy 68 ± 1 kcal/mol; energy change -1 ± 1 kcal/mol
5. C[C@@]1(N)O[C@]1(CO)CS; activation energy 69 ± 1 kcal/mol; energy change 10 ± 1 kcal/mol
6. C[C@@](N)(O)[C@@]1(CS)CO1; activation energy 73 ± 1 kcal/mol; energy change 7 ± 1 kcal/mol


Start: C#CCC(O)Cl.C1CSCO1
1. C=C(C[C@@H](O)Cl)[C@H]1OCCS1; activation energy 64 ± 2 kcal/mol; energy change -39 ± 1 kcal/mol
2. OC(Cl)CC1=CCCOCS1; activation energy 70 ± 1 kcal/mol; energy change -40 ± 1 kcal/mol
3. OC(Cl)CC1=COCCSC1; activation energy 75 ± 1 kcal/mol; energy change -38 ± 1 kcal/mol


Start: CC(=O)C(C)CN(C)S
1. C=NCC(C)C(C)=O.S; activation energy 65 ± 2 kcal/mol; energy change 6 ± 1 kcal/mol
2. C.CC1CN(C)SC1=O; activation energy 73 ± 1 kcal/mol; energy change -3 ± 1 kcal/mol
3. C/C(O)=C(\C)CN(C)S; activation energy 73 ± 1 kcal/mol; energy change 8 ± 1 kcal/mol
4. C/C=C\N(C)S.CC=O; activation energy 76 ± 1 kcal/mol; energy change 29 ± 1 kcal/mol
5. CCCN(C)SC(C)=O; activation energy 78 ± 1 kcal/mol; energy change -7 ± 1 kcal/mol


Start: CC1=c2occc2=CC1O
1. CC1=C(O)Cc2ccoc21; activation energy 28 ± 1 kcal/mol; energy change -13 ± 1 kcal/mol
2. CC1(O)C=Cc2ccoc21; activation energy 46 ± 1 kcal/mol; energy change -6 ± 1 kcal/mol
3. CC1=CC(O)c2ccoc21; activation energy 46 ± 1 kcal/mol; energy change -8 ± 1 kcal/mol
4. C[C@@]12O[C@@H]1Cc1ccoc12; activation energy 57 ± 1 kcal/mol; energy change 2 ± 1 kcal/mol
5. C=C1c2occc2CC1O; activation energy 69 ± 1 kcal/mol; energy change -10 ± 1 kcal/mol


Start: C[C@@H](CN)CC[C@H]1CN1
1. [CH2-]/[NH+]=C/CCC(C)CN; activation energy 48 ± 1 kcal/mol; energy change 25 ± 1 kcal/mol
2. CC(=N)CCC(C)CN; activation energy 61 ± 2 kcal/mol; energy change -22 ± 1 kcal/mol
3. CC(CN)C/C=C/CN; activation energy 69 ± 1 kcal/mol; energy change -10 ± 1 kcal/mol
4. CC(CN)C/C=C\CN; activation energy 73 ± 1 kcal/mol; energy change -9 ± 1 kcal/mol


Start: CC(C)CCF.CC1=C[SiH2]1
1. C=C(C)[SiH2]C(C)(C)CCF; activation energy 59 ± 1 kcal/mol; energy change -38 ± 1 kcal/mol
2. CC(=[SiH2])CC(F)CC(C)C; activation energy 75 ± 2 kcal/mol; energy change -18 ± 1 kcal/mol